Isomers, calculated energies in kcal/mol (gas phase, no zero-point energy; best shapes found; ±0.2 kcal/mol)

CC1=CCCC1  0.0
CC1C=CCC1  2.3
C/C=C\C=C\C  13.9
C=C/C=C/CC  15.6
C=CC/C=C/C  19.6
C=C[C@@H]1C[C@H]1C  24.4
C=C[C@@H]1C[C@@H]1C  25.5
C[C@@H]1C[C@@H]2C[C@@H]21  31.5